[R]C1CS1 (ring opening): calculated barriers against R (gas phase, no zero-point energy; closed-shell steps only; lowest routes found)

R = carboxy: O=C(O)C1CS1 → C=[S+]/C=C(\[O-])O

barrier, reaction energy (kJ/mol)
- formyl  212 ± 2  +112 ± 2
- carboxy  212 ± 2  +114 ± 2
- acetyl  213 ± 2  +112 ± 2
- nitro  220 ± 2  +131 ± 2
- fluoromethyl  229 ± 2  +152 ± 2
- isopropenyl  232 ± 2  +133 ± 2
- hydroxy  235 ± 8  +160 ± 1
- benzyl  240 ± 3  +152 ± 3